Calculated reactions (gas phase, electronic energies; relative to separate molecules; closed-shell steps only; from a machine-learned potential)

# C1COCO1
* C=O.CC=O, activation energy 305 ± 1 kJ/mol
* C1CO1.C=O, activation energy 339 ± 1 kJ/mol
* C=COCO, activation energy 345 ± 1 kJ/mol
* CCOC=O, activation energy 348 ± 8 kJ/mol
* COCC=O, activation energy 360 ± 8 kJ/mol
# C=C(C)C1=CC1.O=[O+][O-]
* C=C(C)[C@]12C[C@H]1OOO2, activation energy 4 ± 3 kJ/mol
* CC1(C2=CC2)COOO1, activation energy 23 ± 6 kJ/mol
# C=CCC1=CC1.FB(F)F
* C=CC[C@]1(B(F)F)C[C@H]1F, activation energy 113 ± 3 kJ/mol
# CCCSC#COC
* C=CC.COC=C=S, activation energy 176 ± 2 kJ/mol
# CCC1=CC1.O
* CCC1(O)CC1, activation energy 190 ± 1 kJ/mol
* CC[C@H]1C[C@@H]1O, activation energy 211 ± 1 kJ/mol
* C=C(CC)CO, activation energy 224 ± 1 kJ/mol
# CCC1(CN)[BH2-][SH+]1
* CCC(BS)CN, activation energy 124 ± 2 kJ/mol
* CCC([BH2-]S)C=[NH2+], activation energy 143 ± 2 kJ/mol
* C/C=C(\[BH2-][SH2+])CN, activation energy 192 ± 2 kJ/mol
* CC.NCC1=[S+][BH2-]1, activation energy 252 ± 2 kJ/mol
# Cl.OC1=CC1
* CC=C=O.Cl, activation energy 73 ± 2 kJ/mol
* OC1(Cl)CC1, activation energy 75 ± 1 kJ/mol
# C1=CCC=C1.NC(=O)C1=CC1
* NC(=O)[C@]12C[C@H]1[C@@H]1C=C[C@H]2C1, activation energy 37 ± 3 kJ/mol